Isomers by computed energy, kcal/mol (gas phase, no zero-point energy; best shapes found; machine-learned potential, ±0.6 kcal/mol)

N=C1CCSC1CS ≈ NC1=C(CS)SCC1 < N[C@H]1CCS[C@@]12CS2 < C/C=C(/N)C(=S)CS
0, 0, 3, 17

C=N/C(C)=C\C < C=C/C(C)=N\C ≈ C=N/C(C)=C/C < C=CC(=C)NC < C=NC1(C)CC1 < CC1=CCN1C < C=C[C-](C)[NH+]=C
0, 1, 1, 2, 12, 17, 24

COP(=O)(OC)OCC(C)=O < COP(=O)(OC)O/C=C/CO < COP12(OC)OCC(CO1)O2 < COP(=O)(OC)OCC1CO1 < COP(=O)([O-])OCC1C[O+]1C
0, 17, 27, 28, 68

CC1=C(Cl)CC(C)C1=O < C=C/C(Cl)=C(/C)C(C)=O < CC/C=C(/Cl)C(C)=C=O
0, 26, 32

N=C([O-])C(Cl)CCO < N[C@]1([O-])OCC[C@@H]1Cl < NC(=O)C(Cl)C[CH-]O
0, 14, 51

C#CC/C(=N/C)c1ccco1 < C=NC1(c2ccco2)CC1=C < C#CCC(=C=C/C=C\O)N=C < C/N=C1/C=C=CC12CC=CO2
0, 7, 38, 46

C[C@H]1[C@H](Br)CO[C@@]1(C)P < C/C(P)=C(\C)C(Br)CO ≈ CC(=P)[C@H](C)[C@H](Br)CO
0, 10, 10

C=C(Br)/C=C/NCC < C=C(Br)C/C=N/CC < C/C=N/[C@H]1C[C@]1(C)Br < C/C=N/[C@H]1C[C@@]1(C)Br
0, 2, 5, 7

C#C/C=C(\CB(O)O)NC < C#CC/C(CB(O)O)=N/C < C=NC1(CB(O)O)CC1=C
0, 7, 16

CC1(O)CC=NC1 < C/N=C\CC(C)=O < C=N[C@H]1C[C@H](C)O1 < C=N[C@H]1C[C@@]1(C)O
0, 10, 26, 28